Calculated reaction energies (electronic energies, gas phase; reactants and products apart; closed-shell steps only)

{"reactant": "CN[C@H]1CC[C@]1(C)O", "reactions_kcal_mol": [{"product": "CCC(C)(O)/C=N/C", "reaction_energy": -12.5, "error": 0.6}, {"product": "C=C1CCC1NC.O", "reaction_energy": 18.6, "error": 0.6, "type": "loss of water"}, {"product": "CCC(NC)C(C)=O", "reaction_energy": -14.9, "error": 0.6}, {"product": "CNCCCC(C)=O", "reaction_energy": -13.9, "error": 0.6}, {"product": "CNC1CC=C1C.O", "reaction_energy": 18.4, "error": 0.6, "type": "loss of water"}]}
{"reactant": "CC1(N)OC(CN)=CS1", "reactions_kcal_mol": [{"product": "CC(=N)S/C=C(\\O)CN", "reaction_energy": 2.3, "error": 0.7}, {"product": "CC(=N)O/C(=C\\S)CN", "reaction_energy": 10.4, "error": 0.6}, {"product": "C=C(N)OC(C=S)CN", "reaction_energy": 23.8, "error": 0.6}]}
{"reactant": "COCC(F)=S.OC1C/C1=N/Br", "reactions_kcal_mol": [{"product": "COC[C@](F)(S)N(Br)C1=C[C@H]1O", "reaction_energy": 2.7, "error": 0.9, "type": "addition"}, {"product": "CO/C=C(\\F)SN(Br)[C@H]1C[C@H]1O", "reaction_energy": -11.7, "error": 0.8, "type": "addition"}]}
{"reactant": "C=C[C@H](C)S[C@](N)(Cl)N=N", "reactions_kcal_mol": [{"product": "C=CC(C)SC(=N)N=N.Cl", "reaction_energy": 12.2, "error": 0.7, "type": "loss of hydrogen chloride"}, {"product": "C=CC(C)=S.N/N=C(\\N)Cl", "reaction_energy": 1.2, "error": 0.7}, {"product": "C[C@@H]1SC(N)=NNC[C@@H]1Cl", "reaction_energy": -30.1, "error": 0.7}]}
{"reactant": "C/C(=N/S)C(C)OCl", "reactions_kcal_mol": [{"product": "C/C=C(\\C)N=S.OCl", "reaction_energy": 30.7, "error": 2.1}, {"product": "CC(=O)/C(C)=N\\S.Cl", "reaction_energy": -33.0, "error": 0.6, "type": "loss of hydrogen chloride"}, {"product": "C/C(=N/[SH+]Cl)C(C)[O-]", "reaction_energy": 35.6, "error": 2.1, "type": "[1,5] shift of a group"}, {"product": "COC(Cl)/C(C)=N\\S", "reaction_energy": -26.9, "error": 0.6}]}
{"reactant": "CN[C@]1(C#N)O[C@H]1S", "reactions_kcal_mol": [{"product": "C/N=C(\\C#N)C(O)S", "reaction_energy": -18.0, "error": 0.6}, {"product": "CNC(O)(C#N)C=S", "reaction_energy": -11.2, "error": 0.6}, {"product": "CNC(=C=N)OC=S", "reaction_energy": 17.1, "error": 0.6}]}
{"reactant": "N#CN1S[SiH2]ON1N", "reactions_kcal_mol": [{"product": "N=C=NS[SiH2]ON=N", "reaction_energy": -22.7, "error": 0.6}, {"product": "N#CNS[SiH2]ON=N", "reaction_energy": -25.0, "error": 0.6}]}
{"reactant": "O/C(CCc1ccccc1)=C1/C=CC=[S+]1", "reactions_kcal_mol": [{"product": "O=C(CCc1ccccc1)c1ccc[sH+]1", "reaction_energy": 35.1, "error": 1.1, "type": "hydrogen shift"}, {"product": "[OH+]=C1CCC2=C[C@H]3C=C[C@@H]2[C@@H]2C=CS[C@]132", "reaction_energy": 63.8, "error": 1.1}]}
{"reactant": "O=C1CC12CC2=S", "reactions_kcal_mol": [{"product": "C=C([S-])C(=C)C#[O+]", "reaction_energy": -11.3, "error": 2.1}, {"product": "C=C1CC1=S.[C-]#[O+]", "reaction_energy": -14.3, "error": 0.5, "type": "retro-[2+1] cycloaddition"}, {"product": "O=C=CC1=C(S)C1", "reaction_energy": -13.5, "error": 0.5}]}
{"reactant": "C/N=C(\\O)ON.S=CC#CSS", "reactions_kcal_mol": [{"product": "CN1SC=C=C(SS)C1(O)ON", "reaction_energy": -3.8, "error": 0.8, "type": "[4+2] cycloaddition"}, {"product": "C/N=C(/ON)OSC=C=CSS", "reaction_energy": -4.4, "error": 0.8, "type": "addition"}]}
{"reactant": "C=CC/C(C)=C\\N[SiH3]", "reactions_kcal_mol": [{"product": "C/C(=C/N[SiH3])C1CC1", "reaction_energy": 5.4, "error": 0.6}, {"product": "C[C@]12C[C@H]1C[C@H]2N[SiH3]", "reaction_energy": 13.3, "error": 0.6}]}
{"reactant": "C=C=C(N)C1(OC)C=N1", "reactions_kcal_mol": [{"product": "C=C=C(N)C1=NC1.C=O", "reaction_energy": 10.8, "error": 0.6, "type": "loss of formaldehyde"}, {"product": "C=C[C@]1(N)CO[C@]12C=N2", "reaction_energy": -12.3, "error": 0.6}, {"product": "C=C1C(=N)[C@]2(OC)N[C@H]12", "reaction_energy": -14.9, "error": 0.6}, {"product": "COC1=CN1CC#CN", "reaction_energy": 45.0, "error": 0.6, "type": "[3,3] sigmatropic shift"}, {"product": "C=C=C([NH-])C1(OC)C=[NH+]1", "reaction_energy": 53.9, "error": 2.1, "type": "[1,4] hydrogen shift"}, {"product": "C=C=C(N)C1=CN1.C=O", "reaction_energy": 45.9, "error": 0.6, "type": "loss of formaldehyde"}]}